Computed reactions, easiest found (electronic energies, gas phase; relative to separate molecules; machine-learned potential, ±0.8 kcal/mol)

From OC1=C(Cl)CC1.SCSC1=CC1

| product | barrier (kcal/mol) | reaction energy (kcal/mol) | kind |
|---|---|---|---|
| O=C1CCC1(Cl)C1(SCS)CC1 | 12.9 | -61.9 | addition |
| OC1=CCC1(Cl)C1(SCS)CC1 | 25.7 | -50.2 | addition |